Calculated reaction energies (gas phase, electronic energies; relative to separate molecules; machine-learned potential, ±3 kJ/mol)

O/C=C/P.O=NC1(O)CC1

| product | reaction energy (kJ/mol) |
|---|---|
| O=CC(P)ONC1(O)CC1 | -65 |
| O=NC1(OC(O)CP)CC1 | -70 |